Computed reactions and their energies (gas phase, electronic energies; products apart; closed-shell steps only; from a machine-learned potential, ±0.7 kcal/mol)

CC#CC1=CCCCC1=S
- CC1=C=C2[C@H]3CCC[C@@]23S1: energy change 48 kcal/mol
- CC1=C2C3=C(CCCC23)S1: energy change 48 kcal/mol
- CC#CC1=C(S)CCC=C1: energy change 1 kcal/mol
- C=C=C=C1CCCCC1=S: energy change 15 kcal/mol
- CC#CC1=CC[C@H]2C[C@@]12S: energy change 15 kcal/mol

---

C=C=CNC1=CNCNC1=C
- C=C1NCNC2C(=C)C=[NH+][C-]12: energy change -4 kcal/mol
- C=C1NCNC2C(=C)CN=C12: energy change -29 kcal/mol
- C=C=CNC(C=N)C(=C)N=C: energy change 17 kcal/mol

---

CCC(NC)NC(=O)F
- CCC(NC)OC(=N)F: energy change 19 kcal/mol
- CCC(N=C=O)NC.F: energy change 17 kcal/mol
- CCC=N.CNC(=O)F: energy change 16 kcal/mol
- CCC1NCC(=O)N1.F: energy change 7 kcal/mol

---

C/C=C(\F)C=O
- CC1OC=C1F: energy change 31 kcal/mol
- C=C/C(F)=C\O: energy change 12 kcal/mol
- C#CC.F.[C-]#[O+]: energy change 27 kcal/mol
- CC=C=C=O.F: energy change 27 kcal/mol